Calculated reactions, lowest barriers found (gas phase, no zero-point energy; products apart)

**C[BH2-]O/C=C\C=[S+]\C**
→ BOC(C)/C=C\SC: Ea = 29.6 ± 0.6 kcal/mol, ΔE = -28.2 ± 0.6 kcal/mol

* * *

**O=CC#C[C@H]1C(P)=N[C@@H]1Cl**
→ O=CC=C=CC(Cl)N=C=P: Ea = 37.0 ± 0.7 kcal/mol, ΔE = -10.4 ± 0.7 kcal/mol

* * *

**C[C@H]1COC[C@@](CCl)(N=O)N1**
→ CC1COC=C(CCl)N1.N=O: Ea = 47.0 ± 0.8 kcal/mol, ΔE = 22.0 ± 0.8 kcal/mol
→ C[C@H]1COC[C@@]2(N1)[C@H](Cl)N2O: Ea = 68.9 ± 0.9 kcal/mol, ΔE = 8.1 ± 0.8 kcal/mol
→ O=NC[C@H]1COC[C@H](CCl)N1: Ea = 69.6 ± 2.1 kcal/mol, ΔE = 4.6 ± 0.8 kcal/mol
→ C=C(C)NC(CO)(CCl)N=O: Ea = 85.2 ± 0.8 kcal/mol, ΔE = 10.7 ± 0.8 kcal/mol
→ C.O=NC1(CCl)COCC=N1: Ea = 107.4 ± 0.8 kcal/mol, ΔE = 20.4 ± 0.8 kcal/mol